Easiest reactions found, calculated (gas phase, electronic energies; reactants and products apart; from a machine-learned potential)

C=CO.C=CO
- CC(O)CC=O: ΔE = -33.9 ± 0.2 kcal/mol; barrier 26.7 ± 0.2 kcal/mol  (addition)
- O=CCCCO: ΔE = -29.6 ± 0.2 kcal/mol; barrier 34.6 ± 0.2 kcal/mol  (addition)
- C=COC(C)O: ΔE = -21.6 ± 0.2 kcal/mol; barrier 39.9 ± 0.3 kcal/mol  (addition)
- C=COCCO: ΔE = -11.0 ± 0.2 kcal/mol; barrier 61.8 ± 0.2 kcal/mol  (addition)
- O[C@@H]1C[C@@H](O)C1: ΔE = -16.2 ± 0.2 kcal/mol; barrier 67.0 ± 0.3 kcal/mol  ([2+2] cycloaddition)

C=CO.CC/C=C/O
- CCCC(O)CC=O: ΔE = -31.3 ± 0.3 kcal/mol; barrier 28.6 ± 0.3 kcal/mol  (addition)
- CC=O.CCCC=O: ΔE = -17.8 ± 0.3 kcal/mol; barrier 29.6 ± 0.3 kcal/mol
- CCC(C=O)CCO: ΔE = -29.1 ± 0.3 kcal/mol; barrier 36.6 ± 0.3 kcal/mol  (addition)
- C/C=C/C(O)CCO: ΔE = -20.3 ± 0.3 kcal/mol; barrier 41.5 ± 0.3 kcal/mol  (addition)

C=CO.O/C=C/c1cccs1
- C[C@H](O)[C@H](C=O)c1cccs1: ΔE = -29.0 ± 0.8 kcal/mol; barrier 22.2 ± 0.8 kcal/mol  (addition)
- C[C@H](O)[C@@H](C=O)c1cccs1: ΔE = -31.3 ± 0.8 kcal/mol; barrier 23.2 ± 0.8 kcal/mol  (addition)
- O=CCC1C=C(/C=C/O)SC1: ΔE = -11.3 ± 0.8 kcal/mol; barrier 35.0 ± 0.8 kcal/mol  (addition)
- O=CC[C@H]1C=CS[C@@H]1/C=C/O: ΔE = -7.0 ± 0.8 kcal/mol; barrier 41.4 ± 0.8 kcal/mol  (addition)
- C=COC1C=C(/C=C/O)SC1: ΔE = 5.1 ± 0.8 kcal/mol; barrier 46.7 ± 0.8 kcal/mol  (addition)
- C=CO[C@H]1C=CS[C@@H]1/C=C/O: ΔE = 7.0 ± 0.8 kcal/mol; barrier 58.2 ± 0.8 kcal/mol  (addition)